Calculated relative energies of isomers, kcal/mol (gas phase, no zero-point energy; best shapes found; machine-learned potential)

C[C@@H]1CC=N[C@@H]1[C@H](N)SN < N=CCC/C=C\C(N)SN < C=C[C@H](/N=C/C)[C@H](N)SN < C=CN[C@@H](C=C)[C@H](N)SN
0.0, 17.8 ± 0.7, 20.4 ± 0.7, 24.1 ± 0.7

CC[C@@]1(N)C=C[C@H](C)[C@H](C)O1 < C=C[C@H](C)[C@H](C)OC(=N)CC < CC/C(N)=C\C=C(\C)C(C)O < CC[C@@]12N[C@@H]1C[C@H](C)[C@H](C)O2 < C=C[C@H](C)[C@H](C)O/C(N)=C\C < C=COC(N)(/C=C\CC)CC
0.0, 8.6 ± 0.8, 10.7 ± 0.8, 14.5 ± 0.8, 21.9 ± 0.8, 27.9 ± 0.8

CC(=O)OC1=C(C)OCO1 < C=C=C(OCO)OC(C)=O < C=C(O)OC1=C(C)OCO1
0.0, 21.6 ± 0.5, 26.6 ± 0.4

C=C(Cl)NC1CN=C(C)C1 < C=C(Cl)/N=C/C/C(C)=N\C < C=C(Cl)/N=C/CC(=C)NC < C=N[C@@]1(C)C[C@H]1NC(=C)Cl
0.0, 17.0 ± 0.7, 18.0 ± 0.7, 32.0 ± 0.7

CN1NC(=O)C1(C)C < CC(C)N(C)N=C=O < C/N=N/C(O)=C(C)C < CN1N=C(O)C1(C)C
0.0, 0.6 ± 0.6, 2.5 ± 0.6, 12.3 ± 0.6

S/N=C(/S)C1=CCCC1 < S=NC(S)=C1CCCC1 < S=NC(=S)C1CCCC1 < S=[NH+]C([S-])=C1CCCC1 < S/N=C(/S)[C@@]12CC[C@@H]1C2
0.0, 9.8 ± 2.1, 17.7 ± 2.1, 18.2 ± 2.1, 28.5 ± 2.1

CBO/C(=C\C)CS < C=C/C(CS)=[O+]\[BH2-]C < C=CC1([OH+][BH2-]C)CS1
0.0, 43.3 ± 0.6, 55.0 ± 0.6

C/N=C/C=C/[SiH3] < C/N=C/C=C\[SiH3] < C/N=C\C=C/[SiH3] < CN1C=CC1[SiH3] < C[N+]1=CC([SiH3])[CH-]1
0.0, 1.2 ± 0.5, 6.1 ± 0.5, 23.1 ± 0.5, 46.6 ± 0.5

C=C(C)[Si](C)(O)/C=C\C < C/C=C1\OC[C@@H](C)[Si@@H]1C < C=C(C)[SiH](C)/C(O)=C/C < C/C=C1\OC(C)(C)[SiH]1C
0.0, 34.7 ± 0.6, 38.9 ± 0.6, 46.7 ± 0.6

C=CC(C)(CC)C(=O)Cl < C=C/C(CC)=C(\Cl)OC < CCC1=CCC1(Cl)OC
0.0, 25.3 ± 0.6, 30.2 ± 0.6